Calculated reaction path (electronic energies, gas phase; machine-learned potential, ±0.6 kcal/mol)

C[C@H]1CNCS[C@@]1(C)F → C=NC[C@H](C)[C@](C)(F)S

Start (Å)
C 1.540 -0.688 -1.221
C 0.404 -0.590 -0.207
C 0.990 -0.355 1.190
N 0.030 -0.299 2.282
C -0.932 0.752 2.113
S -1.960 0.616 0.605
C -0.608 0.494 -0.591
C -1.219 0.302 -1.961
F 0.083 1.716 -0.607
H 2.027 0.278 -1.350
H 1.191 -1.030 -2.194
H 2.288 -1.400 -0.871
H -0.151 -1.533 -0.193
H 1.546 0.585 1.187
H 1.703 -1.150 1.406
H -0.448 -1.187 2.368
H -0.412 1.707 2.074
H -1.633 0.767 2.944
H -1.646 -0.695 -2.047
H -0.455 0.433 -2.724
H -2.005 1.039 -2.125

Saddle point (Å), 45.8 kcal/mol above the start
C 1.392 -0.809 -1.273
C 0.299 -0.735 -0.211
C 1.000 -0.383 1.112
N 0.031 -0.069 2.151
C -0.317 1.125 2.450
S -2.290 0.041 0.516
C -0.835 0.269 -0.522
C -1.214 0.299 -1.988
F -0.218 1.560 -0.279
H 1.794 0.184 -1.479
H 1.008 -1.222 -2.201
H 2.212 -1.447 -0.938
H -0.176 -1.711 -0.105
H 1.633 0.492 0.981
H 1.609 -1.220 1.448
H -0.710 -0.764 2.273
H 0.282 1.955 2.109
H -1.198 1.275 3.052
H -1.559 -0.686 -2.298
H -0.374 0.606 -2.612
H -2.035 1.000 -2.115

Product (Å), 19.5 kcal/mol from the start
C 1.368 -0.805 -1.239
C 0.288 -0.686 -0.164
C 0.974 -0.152 1.097
N 0.094 0.008 2.242
C 0.151 1.120 2.848
S -2.420 -0.125 0.294
C -0.889 0.194 -0.623
C -1.248 0.052 -2.090
F -0.499 1.530 -0.442
H 1.726 0.180 -1.539
H 1.007 -1.322 -2.125
H 2.216 -1.367 -0.849
H -0.117 -1.675 0.047
H 1.490 0.785 0.856
H 1.728 -0.889 1.381
H -1.840 -0.365 1.478
H 0.807 1.934 2.532
H -0.479 1.280 3.717
H -1.435 -0.991 -2.335
H -0.439 0.432 -2.708
H -2.147 0.628 -2.301

Changing bonds at start, saddle and product (Å; atoms numbered as listed): N4–H16 1.01, 1.02, 2.11; C5–S6 1.83, 2.97, 3.83; S6–H16 2.94, 2.50, 1.34